Hydrogen shift, calculated (electronic energies, gas phase; closed-shell steps only)

reaction energy in kcal/mol
- O=C1CCSC1Cl → [O-]C1=CC[SH+]C1Cl: 62.4 ± 0.5
- FC1=C=NCNCC1 → FC1=CC[NH2+]CN=[C-]1: 43.7 ± 0.6
- C[C@H](N)[C@@]1(C)CCCN1C → CC(N)C1(C)C[CH-]C[NH+]1C: 74.3 ± 0.7
- CC[N+](C)(C)Cc1ccc(N)cc1 → CC[N+](C)(C)CC1=CCC(=N)C=C1: 34.4 ± 0.9
- N/N=C1\CNSC1 → N[N-]C1CN=[S+]C1: 41.1 ± 2.1
- CCP1NNCC1(F)N=O → CCP1[NH2+]N[CH-]C1(F)N=O: 64.4 ± 0.8
- C1=[NH+][CH-]CS1 → C1=CSCN1: -29.6 ± 0.3
- CC1=NSC=CC1C → CC1=C(C)[N-][SH+]C=C1: 32.3 ± 0.6
- S=C1C=COCC1 → [S-]C1=CC[O+]=CC1: 47.9 ± 0.5
- CCC1=NNCC1S → CCC1=C(S)C[NH2+][N-]1: 35.2 ± 0.6